Computed barriers and reaction energies (gas phase, no zero-point energy; relative to separate molecules; closed-shell steps only; ±0.5 kcal/mol)

reactant: C/[CH:2]=[CH:1]/C1CC1.[NH3:3]
product: C[CH:2]([CH2:1]C1CC1)[NH2:3]
bonds: broken N3-H4; formed C1-H4, C2-N3
reaction energy: -14 kcal/mol
barrier: 59 kcal/mol

reactant: C/[CH:2]=[CH:1]/C1CC1.[NH3:3]
product: C[CH2:2][CH:1](C1CC1)[NH2:3]
bonds: broken N3-H4; formed C1-N3, C2-H4
reaction energy: -14 kcal/mol
barrier: 61 kcal/mol